[1,3] hydrogen shift, calculated (gas phase, no zero-point energy; closed-shell steps only)

(barrier, reaction energy; kcal/mol)
C/N=C(/S)SCC(C)C → CNC(=S)SCC(C)C: 23.1 ± 0.6, -14.3 ± 0.6
C=C1NCC(Cl)(C[SiH2]CC)O1 → CC[SiH2]CC1(Cl)CN=C(C)O1: 62.4 ± 0.8, -15.5 ± 0.8
C[BH-](C)[NH2+]C(=O)CB(O)O → C[BH-](C)/[NH+]=C(\O)CB(O)O: 52.2 ± 0.7, -0.7 ± 0.7
CC1=C=C(C)C(N)CC1=O → C=C1C=C(C)C(N)CC1=O: 55.2 ± 0.7, -38.2 ± 0.7
C=C(NN)OC#CC → CC#CO/C(C)=N\N: 56.5 ± 0.6, -15.3 ± 0.6
C=C(N)C(C)(C)C(C)C → CC(=N)C(C)(C)C(C)C: 61.6 ± 0.6, -4.0 ± 0.6
CC(=S)N(C)C1(F)CC1 → C=C([S-])[NH+](C)C1(F)CC1: 72.9 ± 0.7, 36.7 ± 0.6
C=C(/C=N/NC)CN=O → C=C(/C=N/O)/C=N/NC: 57.5 ± 0.6, -15.8 ± 0.6
N/C=C/C(=O)CCS → N=CCC(=O)CCS: 66.9 ± 0.6, 6.8 ± 0.6
CC(=O)S[SiH2]Cl → C=C(O)S[SiH2]Cl: 72.0 ± 0.4, 19.7 ± 0.4
C/N=N/C(C)C=C=C=NO → C=NNC(C)C=C=C=NO: 66.7 ± 0.7, 1.6 ± 0.7
CCSC(=N)CC → C/C=C(\N)SCC: 69.7 ± 0.5, 6.2 ± 0.5
CCC1=CN(N)C(=O)C1 → CCc1cc(O)n(N)c1: 72.3 ± 0.6, 9.8 ± 0.6
C/C=C(\O)OCO → CCC(=O)OCO: 56.3 ± 0.3, -27.2 ± 0.3
C=C/C(N)=N/OCC → C=C=C(N)NOCC: 71.7 ± 0.6, 37.3 ± 0.6